Loss of methylamine, calculated (electronic energies, gas phase; products apart; closed-shell steps only; ±0.6 kcal/mol)

(barrier, reaction energy; kcal/mol)
- CNS/C(N)=C(/C)O → CC(=O)C(N)=S.CN: 18.6, -13.5
- C/C=C(/C(C)=O)C(N)CN → C/C=C(\C=N)C(C)=O.CN: 101.6, 19.9
- CN[C@@H]1NCC[C@H]1C → CC1C=NCC1.CN: 57.2, 11.6
- CNC1CN=C(C)S1 → CN.Cc1nccs1: 63.2, 4.4
- CNC1(C)C=CCC1 → C=C1C=CCC1.CN: 70.9, 16.2
- CCC(O)(CC)NC → CCC(=O)CC.CN: 39.1, 8.1